Calculated start, saddle point and product (gas phase, electronic energies; ±3 kJ/mol)

CC(S)(C=O)C(N)=C=O → C[C@@]1(C=O)S[C@@]1(N)C=O

Reactant (Å):
C -0.849 1.183 -0.748
C 0.215 0.126 -0.459
S 1.873 0.705 -0.972
C -0.049 -1.072 -1.369
O -0.098 -2.212 -0.986
C 0.219 -0.296 0.980
N -0.986 -0.852 1.510
C 1.317 -0.235 1.720
O 2.209 -0.164 2.464
H -1.813 0.822 -0.392
H -0.609 2.105 -0.220
H -0.910 1.392 -1.816
H 1.616 2.008 -0.822
H -0.195 -0.809 -2.431
H -1.185 -0.547 2.451
H -0.997 -1.862 1.459

Transition state (Å), 126 kJ/mol above it:
C -0.905 1.250 -0.760
C 0.127 0.141 -0.572
S 1.802 0.654 -1.069
C -0.209 -1.032 -1.485
O -0.269 -2.181 -1.131
C 0.302 -0.320 0.838
N -0.700 -0.825 1.568
C 1.526 0.073 1.437
O 2.282 -0.275 2.294
H -1.902 0.925 -0.451
H -0.618 2.122 -0.178
H -0.951 1.537 -1.811
H 1.859 0.993 0.497
H -0.423 -0.737 -2.527
H -1.663 -0.652 1.342
H -0.501 -1.385 2.378

Product (Å), at -57 kJ/mol:
C -0.790 1.539 -0.606
C -0.172 0.157 -0.588
S 1.596 0.043 -1.043
C -0.924 -0.805 -1.468
O -1.184 -1.958 -1.218
C 0.455 -0.381 0.628
N 0.234 -1.619 1.105
C 1.134 0.534 1.596
O 1.571 0.111 2.641
H -1.761 1.533 -0.109
H -0.147 2.270 -0.128
H -0.930 1.852 -1.641
H 1.241 1.581 1.294
H -1.227 -0.355 -2.428
H -0.191 -2.294 0.493
H 0.852 -1.919 1.841

Bond lengths, start to saddle to product (Å; atoms in order): S3–H13 1.34, 1.60, 2.82; S3–C6 2.75, 2.61, 2.07; C8–H13 3.40, 1.36, 1.09


CCC(N)(CO)NC → CCC(=N)CO.CN (loss of methylamine)

Reactant (Å):
C -1.991 -0.748 -1.020
C -1.239 -0.032 0.094
C 0.234 0.274 -0.197
N 0.470 0.984 -1.455
C 1.061 -1.015 -0.295
O 2.422 -0.720 -0.529
N 0.742 1.189 0.820
C 0.614 0.751 2.203
H -1.563 -1.725 -1.243
H -2.007 -0.166 -1.941
H -3.027 -0.907 -0.726
H -1.726 0.920 0.317
H -1.298 -0.637 1.002
H -0.014 0.537 -2.222
H 0.118 1.930 -1.365
H 1.007 -1.578 0.636
H 0.661 -1.648 -1.094
H 2.414 -0.047 -1.221
H 1.727 1.324 0.616
H 0.992 -0.260 2.394
H -0.426 0.793 2.518
H 1.174 1.439 2.831

Transition state (Å), 208 kJ/mol above it:
C -1.806 -1.205 -0.980
C -1.116 -0.410 0.123
C 0.252 0.107 -0.291
N 0.334 1.064 -1.363
C 1.282 -1.015 -0.479
O 2.487 -0.430 -0.917
N 0.860 1.065 0.777
C 0.176 1.342 2.038
H -1.264 -2.116 -1.223
H -1.894 -0.614 -1.890
H -2.809 -1.490 -0.667
H -1.746 0.440 0.387
H -1.022 -1.037 1.016
H -0.504 1.092 -1.930
H 0.727 1.789 -0.141
H 1.482 -1.555 0.449
H 0.896 -1.723 -1.216
H 2.158 0.257 -1.534
H 1.839 0.820 0.905
H 0.010 0.433 2.611
H -0.780 1.815 1.828
H 0.781 2.029 2.624

Product (Å), at 39 kJ/mol:
C -2.025 -1.636 -1.700
C -1.587 -0.458 -0.830
C -0.167 -0.042 -1.081
N 0.212 1.054 -1.608
C 0.922 -1.005 -0.680
O 2.197 -0.423 -0.784
N 0.862 1.105 1.722
C 1.186 1.601 3.057
H -1.420 -2.521 -1.511
H -1.943 -1.390 -2.758
H -3.062 -1.893 -1.490
H -2.238 0.399 -1.009
H -1.680 -0.722 0.225
H -0.580 1.643 -1.855
H 0.547 1.864 1.134
H 0.747 -1.316 0.351
H 0.853 -1.894 -1.316
H 2.055 0.394 -1.287
H 1.692 0.742 1.268
H 1.566 0.780 3.662
H 0.279 1.966 3.537
H 1.927 2.406 3.077

Changing bonds at start, saddle and product (Å; atoms numbered as listed): C3–N7 1.46, 1.56, 3.20; N4–H15 1.01, 1.47, 2.88; N7–H15 2.39, 1.18, 1.01